Computed barriers for different R in [R]C#N with hydroxyborane (addition) (gas phase, no zero-point energy; relative to separate molecules; lowest routes found; ±0.5 kcal/mol)

R = isopropyl: BO.CC(C)C#N → CC(C)C(=N)BO

| R | barrier (kcal/mol) | reaction energy (kcal/mol) |
|---|---|---|
| hydroxy | 36 | -38 |
| difluoromethyl | 39 | -25 |
| cyclobutyl | 41 | -15 |
| mercapto | 37 | -25 |
| methylsulfonyl | 35 | -32 |
| trimethylsilyl | 42 | -2 |
| amino | 35 | -29 |
| isopropyl | 41 | -15 |